[1,2] shift of a group, calculated (gas phase, no zero-point energy; closed-shell steps only; from a machine-learned potential)

barrier, reaction energy in kcal/mol
CP(C)C(N)(O)CCCO>>CP(C)(N)=C(O)CCCO  77.8 ± 0.8  29.5 ± 0.7
C/C(=C/CN)SN>>C/C(=C/CN)[NH2+][S-]  71.8 ± 2.1  13.4 ± 0.5
CCNOCBr>>CC[NH+]([O-])CBr  60.9 ± 2.0  13.8 ± 0.4
C[C@]12CC[C@H](NC1)SC2>>[CH2-][NH+]1C2CCC1(C)CS2  84.2 ± 2.1  64.6 ± 0.6
CC1CBNSS1>>CC1CBNS1=S  59.3 ± 2.1  7.1 ± 0.5
CC(=N)/C(N)=N\OS>>CC(=N)/C(N)=N\[SH]=O  21.2 ± 2.1  -27.7 ± 0.6
COP(#[N+][O-])[SiH2]C>>CO/P=[N+](/[O-])[SiH2]C  16.2 ± 2.1  -17.2 ± 2.1